Loss of ethylene, calculated barrier and reaction energy (gas phase, no zero-point energy; products apart; closed-shell steps only)

(barrier, reaction energy; kJ/mol)
CCOC#CCC1CO1 | C=C.O=C=CCC1CO1 | 144 ± 2 | -45 ± 2
C=C(OCC)OC(Cl)CC | C=C.CCC(Cl)OC(C)=O | 171 ± 3 | -29 ± 3
CC/N=C(Cl)/C=C/OCC | C=C.CC/N=C(\Cl)CC=O | 219 ± 3 | +68 ± 3
CC=C=C(BCO)CC | C=C.CCC#CBCO | 225 ± 3 | +90 ± 3
CCN(C)C(=C=O)OC(=O)F | C/N=C(/C=O)OC(=O)F.C=C | 225 ± 3 | +16 ± 3
CCSC(=O)C(C)(F)CC | C=C.CCC(C)(F)C(O)=S | 241 ± 3 | +136 ± 3
CCC(C)=C=C(C)Cl | C=C.CC#CC(C)Cl | 247 ± 3 | +120 ± 2
C=C=NC(C#CSN)CC | C=C.C=C=NC=C=CSN | 251 ± 3 | +109 ± 3
C=C(O)C(O)=C=C(C)CC | C=C.C=C(O)C(O)C#CC | 263 ± 2 | +139 ± 2
CCOC(CC)(CC)C(C)Br | C=C.CCC(O)(CC)C(C)Br | 291 ± 3 | +65 ± 3
CCOC(C)(CC)OC | C=C.CCC(C)(O)OC | 299 ± 2 | +71 ± 2
CC/N=C1\OCCCN1S | C=C.N=C1OCCCN1S | 311 ± 3 | +84 ± 3